Calculated reactions (gas phase, no zero-point energy; relative to separate molecules; closed-shell steps only)

reactant: C[C:1]1([F:2])N=C(F)O[CH2:3]1
product: C[c:1]1nc(F)o[cH:3]1.[FH:2]
bonds: broken C1–F2, C3–H4; formed F2–H4
barrier: 52 ± 1 kcal/mol

reactant: C[C:1]1([F:2])CO[C:3](F)=N1
product: C[C:1]1=N[C:3](F)([F:2])OC1
bonds: broken C1–F2; formed F2–C3
barrier: 53 ± 1 kcal/mol

reactant: FC1=N[C:2]([CH3:1])([F:3])CO1
product: FC1=N[C:2](=[CH2:1])CO1.[FH:3]
bonds: broken C1–H4, C2–F3; formed F3–H4
barrier: 56 ± 1 kcal/mol

reactant: C[C:1]1([F:2])N=C(F)[O:4][CH2:3]1
product: C/[C:1](=N/C(F)=[O:4])[CH2:3][F:2]
bonds: broken C1–F2, C3–O4; formed F2–C3
barrier: 60 ± 1 kcal/mol

reactant: FC1=N[C:2](F)([CH3:1])[CH2:3][O:4]1
product: FC(/N=[C:2](/F)[CH2:3][CH3:1])=[O:4]
bonds: broken C1–C2, C3–O4; formed C1–C3
barrier: 66 ± 1 kcal/mol

reactant: FC1=[N:3][C:2](F)([CH3:1])CO1
product: FC(OC[C:2](F)=[CH2:1])=[NH:3]
bonds: broken C1–H4, C2–N3; formed N3–H4
barrier: 80 ± 1 kcal/mol

reactant: CCC(=O)C#[N:1].CC[Si:2]1(F)N[CH2:3]1
product: CCC([O-])=C=[N+:1]1[Si:2](F)(CC)N[CH2:3]1
bonds: broken Si2–C3; formed N1–Si2, N1–C3
barrier: 18 ± 1 kcal/mol

reactant: C[C@H]1C(=[CH2:1])[C@@H:2]1[N:3]=[NH:4]
product: CC1C([CH3:1])=[CH:2]1.[N:3]#[N:4]
bonds: broken C2–N3, N4–H5; formed C1–H5
barrier: 22 ± 1 kcal/mol

reactant: C=CC(N[OH:2])=[CH2:1]
product: C=C/C(=[NH+]/[O-:2])[CH3:1]
bonds: broken O2–H3; formed C1–H3
barrier: 30 ± 1 kcal/mol

reactant: ONC(C=[CH2:1])=[CH2:2]
product: ONC1=C[CH2:1][CH2:2]1
bonds: formed C1–C2
barrier: 46 ± 1 kcal/mol

reactant: C=CC(=[CH2:1])[NH:2]O
product: C=C/C([CH3:1])=[N:2]\O
bonds: broken N2–H3; formed C1–H3
barrier: 55 ± 1 kcal/mol

reactant: CC[C@@:1]1([Cl:2])[C@@H:3](C)[C@@H:4]1[NH2:5]
product: CC/[C:1](=[CH:3]\C)[CH:4]=[NH:5].[ClH:2]
bonds: broken C1–Cl2, C3–C4, N5–H6; formed Cl2–H6
barrier: 30 ± 1 kcal/mol

reactant: CC[C@@:1]1(Cl)[C@@H](C)[C@@H:2]1[NH2:3]
product: CC[C@@H:1](Cl)[C@@H](C)[CH:2]=[NH:3]
bonds: broken C1–C2, N3–H4; formed C1–H4
barrier: 57 ± 2 kcal/mol

reactant: CC[C@@:1]1(Cl)[C@@H:2](C)[C@@H:3]1N
product: CC/[C:1](Cl)=[C:3](/N)[CH2:2]C
bonds: broken C1–C2, C3–H4; formed C2–H4
barrier: 69 ± 2 kcal/mol

reactant: C[C@H:3]1CC[C@](F)([CH:2]=[CH2:1])C1=[O:4]
product: C[C:3]1=C2C(F)(CC1)[CH2:2][CH2:1][O:4]2
bonds: broken C3–H5; formed C1–O4, C2–H5
barrier: 66 ± 1 kcal/mol

reactant: C[C@H:3]1CC[C@](F)([CH:2]=[CH2:1])C1=O
product: C[C@@:3]12CC[C@@](F)(C1=O)[C@H:2]2[CH3:1]
bonds: broken C3–H4; formed C1–H4, C2–C3
barrier: 68 ± 2 kcal/mol